[R]CC(=O)C=C(O)SC ([1,5] hydrogen shift): computed barriers for 5 substituents R (gas phase, no zero-point energy; lowest routes found; machine-learned potential, ±4 kJ/mol)

R = oxiranyl: CS/C(O)=C/C(=O)CC1CO1 → CSC(=O)/C=C(\O)CC1CO1

| R | barrier (kJ/mol) | reaction energy (kJ/mol) |
|---|---|---|
| trimethylsilyl | 3 | -24 |
| acetoxy | 3 | -25 |
| trifluoromethyl | 3 | -25 |
| 4-pyridyl | 3 | -25 |
| oxiranyl | 6 | -26 |